Isomers, calculated energies in kcal/mol (electronic energies, gas phase; best shapes found; machine-learned potential, ±0.5 kcal/mol)

isomer,energy
CN(N)C(=O)SCCl,0
CO/C(=N/N)SCCl,21
CO/C([S-])=N/[NH2+]CCl,26

isomer,energy
C=C(O)C1CCCNC1=S,0
C=C(O)[C@@H]1C[C@@H](C)SC1=N,1
C=C(O)C1CCCSC1=N,7
C=C(O)C1=C(S)NC(C)C1,13
C=C(O)[C@@H]1C=CC[C@@]1(N)S,17
C=CCC(C(=C)O)C(=N)S,26

isomer,energy
C/N=C/[C@@H](N)[C@](N)(Cl)C#N,0
N=C1N2C[C@@H]2[C@@H](N)[C@]1(N)Cl,4
N#C[C@@](N)(Cl)[C@H](N)[C@H]1CN1,8
N=C1N[C@H]([C@H]2CN2)[C@]1(N)Cl,21
[CH2-]/[NH+]=C/[C@@H](N)[C@](N)(Cl)C#N,29

isomer,energy
C=C/C(F)=C\C=O,0
FC1=CCOC=C1,0
C/C=C(/F)C=C=O,1
C=C1OC=CC1F,2
F[C@@]12C=CO[C@@H]1C2,14
C=C=C(F)/C=C\O,24
C=CC(F)=C=CO,26
O/C=C\C1(F)C=C1,36

isomer,energy
N#C/C=C(\N)Br,0
N=N[C]/C=C/Br,63
N/N=C1C=C/1Br,82

isomer,energy
C/C=C(/C)N[SiH3],0
C=C(CC)N[SiH3],1
CC/C(C)=N/[SiH3],1
C/C=C(\N)C[SiH3],13
CC/C(C)=[NH+]/[SiH2-],27
[CH2-]/C(=C/C)[NH2+][SiH3],71